Calculated reactions, lowest barriers found (gas phase, electronic energies; reactants and products apart; closed-shell steps only; machine-learned potential, ±3 kJ/mol)

{
  "reactant": "CCSC(N)CCCl",
  "reactions_kj_mol": [
    {
      "product": "C=CC(N)SCC.Cl",
      "barrier": 249,
      "reaction_energy": 78,
      "type": "loss of hydrogen chloride"
    },
    {
      "product": "CCS/C=C/CCl.N",
      "barrier": 281,
      "reaction_energy": 64,
      "type": "loss of ammonia"
    },
    {
      "product": "C=C.NC(S)CCCl",
      "barrier": 317,
      "reaction_energy": 101,
      "type": "loss of ethylene"
    },
    {
      "product": "CCCl.CCSC=N",
      "barrier": 438,
      "reaction_energy": 58
    }
  ]
}


{
  "reactant": "C=C(O)CC=N.O=C1NSC1Br",
  "reactions_kj_mol": [
    {
      "product": "N=CCC(=O)C[C@@]1(O)NS[C@H]1Br",
      "barrier": 85,
      "reaction_energy": -76,
      "type": "addition"
    },
    {
      "product": "C=C(O)C/C=N\\C(=O)C(Br)SN",
      "barrier": 127,
      "reaction_energy": -93
    },
    {
      "product": "N=CCC(O)COC1=C(Br)SN1",
      "barrier": 213,
      "reaction_energy": 58,
      "type": "addition"
    },
    {
      "product": "N=CCC(=O)CO[C@@H]1NS[C@@H]1Br",
      "barrier": 250,
      "reaction_energy": 6,
      "type": "addition"
    }
  ]
}